Isomers by computed energy, kJ/mol (gas phase, electronic energies; best shapes found)

isomer,energy
CCC1=NOP(O)C1,0
CC/C(C)=N/OP=O,13 ± 2
C=C(CC)NOP=O,65 ± 2
CC/C(CP=O)=N/O,110 ± 2
CCC(CP=O)N=O,188 ± 2

isomer,energy
OC1CSCC1=S,0
CC(=O)C(=S)CS,19 ± 2
O=C[C@@H]1S[C@H]1CS,36 ± 2
O=CCC(=S)CS,46 ± 2
OCC1S/C1=C/S,111 ± 2
C1O[C@@H]1[C@@H]1CSS1,131 ± 2
S=C(CS)C1CO1,131 ± 2
S/C=C(\S)C1CO1,135 ± 2
S[C@@]1([C@@H]2CO2)CS1,139 ± 2
SC[C@@]12CO[C@@H]1S2,145 ± 2
SC/C(S)=C1/CO1,173 ± 2
[S-][C@@H](CS)[C@H]1C=[O+]1,394 ± 9

isomer,energy
CC(=O)CC=S,0
O=CCCC=S,19 ± 2
C=CSCC=O,33 ± 2
OC/C=C/C=S,53 ± 2
OC/C=C\C=S,62 ± 2
C1S[C@@H]2C[C@H]1O2,67 ± 2
C1OS[C@@H]2C[C@H]12,105 ± 2
S/C=C/C1CO1,117 ± 2
S=CCC1CO1,118 ± 2

isomer,energy
CCC(=S)C1CCC1,0
CCC(S)=C1CCC1,12 ± 2
C/C=C(/S)C1CCC1,18 ± 2